Computed reactions, easiest found (gas phase, electronic energies; products apart; machine-learned potential, ±3 kJ/mol)

product, barrier, reaction energy (kJ/mol)

C=CCC(=C)N(C)OCC
C=CC/C(C)=N/C.CC=O	157	-127
C=C/C=C(/C)N(C)OCC	303	-18